Calculated reaction path (electronic energies, gas phase; ±0.6 kcal/mol)

CC(=C=O)CC#N.[NH4+] → CC(C#[O+])CC#N.N (hydrogen transfer between molecules)

17
reactant, positions in Å
C -1.618 1.205 0.531
C -1.183 1.273 1.970
C -1.979 2.288 -0.130
O -2.301 3.240 -0.706
C -1.681 -0.122 -0.178
C -0.338 -0.633 -0.482
N 0.726 -1.012 -0.716
H -1.846 0.676 2.597
H -1.202 2.295 2.338
H -0.166 0.895 2.091
H -2.179 -0.869 0.443
H -2.229 -0.066 -1.118
N 3.262 -1.832 -1.365
H 3.895 -1.040 -1.294
H 2.278 -1.527 -1.112
H 3.280 -2.187 -2.317
H 3.572 -2.565 -0.731

17
transition state, 22.9 kcal/mol above the reactant
C -0.516 0.512 0.107
C -0.195 0.543 1.609
C -0.926 1.737 -0.392
O -1.152 2.742 -0.854
C -1.426 -0.652 -0.344
C -0.607 -1.863 -0.401
N 0.137 -2.746 -0.445
H -1.101 0.606 2.208
H 0.459 1.376 1.859
H 0.322 -0.385 1.848
H -2.240 -0.794 0.367
H -1.863 -0.478 -1.328
N 1.948 -0.127 -0.905
H 0.627 0.342 -0.459
H 1.966 -1.142 -0.834
H 2.146 0.111 -1.871
H 2.712 0.235 -0.344

17
product, 21.7 kcal/mol relative to the reactant
C -0.498 0.531 0.138
C -0.182 0.529 1.646
C -1.040 1.784 -0.252
O -1.417 2.786 -0.579
C -1.415 -0.631 -0.326
C -0.632 -1.860 -0.223
N 0.061 -2.780 -0.131
H -1.088 0.603 2.243
H 0.499 1.335 1.907
H 0.307 -0.420 1.856
H -2.298 -0.702 0.307
H -1.737 -0.501 -1.359
N 2.064 -0.155 -1.142
H 0.485 0.458 -0.445
H 2.049 -1.168 -1.072
H 2.248 0.058 -2.116
H 2.885 0.150 -0.632

Bond lengths, start to saddle to product (Å; atoms in order): N13-H14 1.02, 1.47, 1.83; C1-H14 6.23, 1.29, 1.14